Easiest reactions found, calculated (electronic energies, gas phase; products apart)

{"reactant": "C=C1CCC[C@]2(Cl)C[C@]12CN", "reactions_kcal_mol": [{"product": "CC1=C(CN)CC(Cl)=CCC1", "barrier": 54.3, "reaction_energy": -4.3, "error": 0.8}, {"product": "C=C1CCCC(C)(Cl)/C1=C/N", "barrier": 60.7, "reaction_energy": -17.6, "error": 2.2}, {"product": "C=C1CCCC(C)(Cl)/C1=C\\N", "barrier": 67.7, "reaction_energy": -15.8, "error": 2.2}, {"product": "C=C1CCCC(Cl)C/C1=C\\N", "barrier": 75.0, "reaction_energy": -13.7, "error": 2.1}, {"product": "C=C[C@]1(Cl)C[C@]1(CN)C(=C)C", "barrier": 75.7, "reaction_energy": 19.6, "error": 0.8}, {"product": "C=C1CCC[C@]2(Cl)C[C@H]12.C=N", "barrier": 102.5, "reaction_energy": 23.4, "error": 0.8}]}

* * *

{"reactant": "O[C@]12C[C@@H](F)[C@H]1CO2", "reactions_kcal_mol": [{"product": "C=CC(F)CC(=O)O", "barrier": 30.8, "reaction_energy": -38.1, "error": 0.6}, {"product": "O=C1C[C@@H](F)[C@H]1CO", "barrier": 40.8, "reaction_energy": -14.7, "error": 0.6}, {"product": "OC[C@H]1C(O)=C[C@H]1F", "barrier": 57.4, "reaction_energy": -4.1, "error": 0.6}, {"product": "C[C@@H](F)[C@H]1COC1=O", "barrier": 61.1, "reaction_energy": -32.1, "error": 0.6}]}

* * *

{"reactant": "C[C@H]1N[C@H]1C=S", "reactions_kcal_mol": [{"product": "CC1NC=CS1", "barrier": 26.5, "reaction_energy": -22.4, "error": 0.5, "type": "[1,3] shift of a group"}, {"product": "C/C=[NH+]/C=C/[S-]", "barrier": 32.1, "reaction_energy": 4.0, "error": 0.4, "type": "ring opening"}, {"product": "C=CN/C=C/S", "barrier": 50.1, "reaction_energy": -7.4, "error": 0.5}, {"product": "CC(N)C=C=S", "barrier": 51.0, "reaction_energy": -7.7, "error": 2.0}, {"product": "CC1N/C1=C/S", "barrier": 63.4, "reaction_energy": 11.3, "error": 0.4, "type": "[1,3] hydrogen shift"}, {"product": "C=CC(N)C=S", "barrier": 74.8, "reaction_energy": -5.5, "error": 0.5}]}